Calculated start, saddle point and product (gas phase, electronic energies; ±0.6 kcal/mol)

CC(=C=N)C1(C)NO1 → C/C(C#N)=C(\C)NO

Reactant (Å):
C 1.11 1.36 -0.70
C 0.60 -0.03 -0.44
C 1.05 -1.08 -1.08
N 1.39 -2.02 -1.79
C -0.42 -0.23 0.64
C -1.63 0.64 0.58
N -0.52 -1.57 1.13
O 0.09 -0.46 1.93
H 1.49 1.81 0.21
H 1.93 1.34 -1.42
H 0.33 2.00 -1.10
H 2.18 -2.55 -1.44
H -2.28 0.43 1.43
H -2.18 0.47 -0.35
H -1.35 1.69 0.62
H -1.45 -1.67 1.55

Transition state (Å), 42.3 kcal/mol above it:
C 0.64 1.40 -1.33
C 0.34 -0.02 -0.93
C 1.23 -1.04 -1.06
N 1.82 -2.00 -0.66
C -0.44 -0.37 0.21
C -1.19 0.70 0.94
N -0.66 -1.71 0.54
O 0.47 -1.35 1.44
H 1.19 1.94 -0.56
H 1.26 1.40 -2.23
H -0.27 1.94 -1.56
H 1.59 -1.85 0.44
H -1.40 0.36 1.95
H -2.13 0.89 0.42
H -0.64 1.63 0.98
H -1.46 -1.77 1.17

Product (Å), at -31.9 kcal/mol:
C 1.02 1.42 -1.06
C 0.68 0.09 -0.44
C 1.63 -0.95 -0.70
N 2.39 -1.78 -0.99
C -0.44 -0.18 0.24
C -1.59 0.77 0.41
N -0.71 -1.43 0.81
O 0.40 -2.05 1.43
H 2.01 1.74 -0.76
H 1.01 1.37 -2.15
H 0.32 2.19 -0.75
H 0.68 -2.72 0.80
H -1.52 1.29 1.37
H -2.53 0.22 0.39
H -1.62 1.51 -0.38
H -1.42 -1.37 1.53

Changing bonds at start, saddle and product (Å; atoms numbered as listed): N4–H12 1.02, 1.13, 2.65; C5–O8 1.41, 1.82, 2.37; O8–H12 4.49, 1.59, 0.96


OC1=C(O)C(O)OO1 → O=C(O)C(O)C(=O)O

Reactant (Å):
O 2.46 0.24 0.54
C 1.27 -0.15 0.09
C 0.04 0.01 0.57
O -0.30 0.66 1.72
C -0.90 -0.51 -0.45
O -1.55 0.57 -1.06
O -0.04 -1.23 -1.33
O 1.34 -0.82 -1.08
H 2.31 0.77 1.33
H -0.81 1.44 1.48
H -1.63 -1.25 -0.11
H -2.27 0.24 -1.61

Transition state (Å), 9.5 kcal/mol above it:
O 2.42 0.37 0.55
C 1.36 -0.29 0.09
C 0.09 -0.16 0.59
O -0.20 0.68 1.62
C -0.89 -0.53 -0.46
O -1.51 0.66 -0.89
O -0.19 -1.22 -1.42
O 1.50 -0.98 -0.99
H 2.10 0.96 1.25
H -0.87 1.30 1.31
H -1.65 -1.24 -0.10
H -2.25 0.44 -1.46

Product (Å), at -100.8 kcal/mol:
O 2.06 0.56 0.89
C 1.39 -0.28 0.10
C -0.09 -0.44 0.47
O -0.50 0.55 1.39
C -0.93 -0.45 -0.79
O -1.23 0.81 -1.16
O -1.27 -1.43 -1.39
O 1.90 -0.89 -0.80
H 1.41 0.93 1.51
H -0.88 1.28 0.89
H -0.20 -1.42 0.95
H -1.74 0.76 -1.97

Changing bonds at start, saddle and product (Å; atoms numbered as listed): C5–H11 1.09, 1.10, 2.11; O7–O8 1.47, 1.77, 3.27; C3–H11 2.20, 2.16, 1.09